Loss of ketene, calculated (gas phase, electronic energies; products apart; closed-shell steps only; machine-learned potential)

barrier, reaction energy in kcal/mol
CC(=O)[C@]1(N)C[C@@H]1C → C=C=O.C[C@H]1C[C@@H]1N: 87 ± 1, 31 ± 1
C=C(O)C(N)CO → C=C=O.NCCO: 99 ± 1, 20 ± 1
C=C(C)COC(=C)O → C=C(C)CO.C=C=O: 46 ± 1, 14 ± 1
C#CO/C(=C/O)NC → C=C=O.CNC#CO: 45 ± 1, 11 ± 1
C=C(C)C(F)(CO)C(C)=O → C=C=O.CC(C)=C(F)CO: 70 ± 2, 28 ± 1
C=C(O)SC(=C)NSC → C=C=O.CSNC(C)=S: 23 ± 1, 0 ± 1